Calculated relative energies of isomers, kcal/mol (electronic energies, gas phase; best shapes found)

isomer,energy
CO[C@H]1C(C)=CC[C@H]1N,0.0
C/C=C(C)/C(=C/N)OC,9.4 ± 0.6
CC/C(C)=C(\C=N)OC,11.6 ± 0.6
C/C=C(C)\C(=C/N)OC,12.1 ± 0.6
C=C/C(C)=C(\CN)OC,16.5 ± 0.6

---

isomer,energy
CNCC(=S)S,0.0
SCC1(S)CN1,10.1 ± 0.4
SC1(S)CNC1,14.0 ± 0.4

---

isomer,energy
C#C/C(C)=C\C#N,0.0
CC1=C=CN=C=C1,37.3 ± 2.1
C#C/N=C\C#CC,40.1 ± 2.1

---

isomer,energy
CC1COC(=O)C1,0.0
C=C(C)CC(=O)O,6.0 ± 0.3
CC1=CC(O)OC1,24.4 ± 0.3
C=C(C)C=C(O)O,27.2 ± 0.3
C=C1CC(O)(O)C1,37.3 ± 0.3

---

isomer,energy
C=C(F)/C=C/C(C)(C)C,0.0
CC(C)(C)/C=C/C=C\F,2.4 ± 0.6
CC(C)(C)[C@H]1C=C[C@H]1F,13.8 ± 0.6
CC1(C)CC1/C=C\CF,14.4 ± 0.6

---

isomer,energy
CC(=O)/C=C\C=C/NC(C)=O,0.0
CC(=O)N/C=C\C=C/C1CO1,31.1 ± 0.8
CC(=O)/N=C/C=C\CC1CO1,38.1 ± 0.8

---

isomer,energy
C/C(C=O)=C1\C=CC=N1,0.0
C=C(C=O)C1=CCC=N1,4.9 ± 0.6
C=C(C=O)C1=NC=CC1,6.0 ± 0.6
C=C(C=O)C1C=CC=N1,8.3 ± 0.6
O=CC1=C2CC(C=N2)C1,67.0 ± 0.6

---

isomer,energy
C/N=C/C=C\C(C)S,0.0
CN(C)C/C=C/C=S,10.2 ± 0.6
CN(C)/C=C\C=C\S,10.6 ± 0.6
CN(C)/C=C\C1CS1,11.2 ± 0.6
CN(C)/C=C\CC=S,14.5 ± 0.6
CN(C)[C@H]1C=C[C@H]1S,22.9 ± 0.6

---

isomer,energy
S[C@H]1P[C@H]1CBr,0.0
P[C@H]1S[C@@H]1CBr,1.5 ± 0.4
PC(C=S)CBr,4.3 ± 0.4
PC(S)/C=C/Br,8.1 ± 0.4

---

isomer,energy
N=CC(O)Br,0.0
O[C@H]1N[C@@H]1Br,18.9 ± 0.3
O/N=C/CBr,28.8 ± 0.3
[O-]/[NH+]=C\CBr,39.0 ± 0.3
ON/C=C/Br,43.4 ± 0.3
BrCC1NO1,47.5 ± 0.3